Loss of formaldehyde: 6 computed examples (gas phase, electronic energies; closed-shell steps only; machine-learned potential)

(barrier; kJ/mol)
C=C=NC(C)CO → C=C=NCC.C=O: 408 ± 2
CC[C@@](C)(COC)[C@H](C)OC → C=O.CCC(C)(C)C(C)OC: 374 ± 2
COC(C)(/N=C\F)NN → C/C(=N/CF)NN.C=O: 223 ± 3
COCCC(C)(F)CO → C=O.CCC(C)(F)CO: 378 ± 9
C[C@@H](CO)[C@@](C)(N)ON → C=O.CCC(C)(N)ON: 402 ± 3
C[C@@]1(CO)C[C@@]1(O)F → C=O.C[C@H]1C[C@@]1(O)F: 383 ± 3